Calculated reactions and barriers (gas phase, no zero-point energy; products apart)

reactant: NC(N)C(=[C:2]=[CH2:1])[S:3][SH:4]
product: NC(N)C1=[C:2]([CH3:1])[S:3]1=[S:4]
bonds: broken S4-H5; formed C1-H5, C2-S3
barrier: 124 ± 2 kJ/mol
reaction energy: +42 ± 2 kJ/mol

reactant: N[CH:3]([C:2](=C=[CH2:1])SS)[NH2:4]
product: N[CH:3]=[NH:4].SS[C:2]#C[CH3:1]
bonds: broken C2-C3, N4-H5; formed C1-H5
barrier: 175 ± 2 kJ/mol
reaction energy: +46 ± 2 kJ/mol

reactant: NC(N)C(=C=[CH2:1])[S:2][SH:3]
product: NC(N)C(C#[CH:1])=[S:2].[SH2:3]
bonds: broken C1-H4, S2-S3; formed S3-H4
barrier: 227 ± 2 kJ/mol
reaction energy: +99 ± 2 kJ/mol

reactant: C=[C:1]=C(C(N)N)[S:2][SH:3]
product: C=[C:1](C(C(N)N)=[S:2])[SH:3]
bonds: broken S2-S3; formed C1-S3
barrier: 238 ± 9 kJ/mol
reaction energy: -48 ± 2 kJ/mol

reactant: C=[C:1]=C(SS)[CH:2](N)N
product: C=[CH:1]C(SS)=[C:2](N)N
bonds: broken C2-H3; formed C1-H3
barrier: 239 ± 2 kJ/mol
reaction energy: -114 ± 2 kJ/mol